Calculated relative energies of isomers, kJ/mol (gas phase, electronic energies; best shapes found; machine-learned potential)

S=NC1(CCl)CCN=N1 < N#[N+]CC/C(CCl)=N/[S-] < N#[N+]CC/C(CCl)=N\[S-] < [S-]NC1(CCl)CC=[N+]=N1
0, 22 ± 9, 28 ± 9, 50 ± 9

O=P(O)(O)OP(=O)(O)OCCO < O=P(O)(O)OP1(O)(O)OCCO1 < O=P([O-])(OCCO)O[P+](O)(O)O < O=P(O)(O)OP1(O)(O)OCC1O
0, 35 ± 4, 43 ± 4, 135 ± 4